Calculated reactions, lowest barriers found (electronic energies, gas phase; closed-shell steps only; from a machine-learned potential, ±3 kJ/mol)

Start: C=C(/C=N/CC)N(C)C
  C/C(=C\N1CC1)N(C)C   activation energy 327 kJ/mol   ΔE 87 kJ/mol